Lowest calculated barriers found (gas phase, no zero-point energy; products apart)

reaction, barrier, reaction energy (kcal/mol)
C=N[C@]1(/C=C/C)S[C@H]1C >> C/C=C/C(=N/C)C(C)=S  46 ± 1  -1 ± 1
C=N[C@]1(/C=C/C)S[C@H]1C >> C=NC(=C=CC)C(C)S  47 ± 1  18 ± 1
C=C=CNCC(N=S)SC=O >> C=C=CNC/C=N/SOC=S  22 ± 2  2 ± 2
C=C=CNCC(N=S)SC=O >> C=C=CNC/C=N/S.O=C=S  25 ± 2  -30 ± 2
C=C=CNCC(N=S)SC=O >> C=C=CNC/C=N\S.O=C=S  28 ± 2  -28 ± 2
C=C=CNCC(N=S)SC=O >> C=C=CNCC1=NSC(O)S1  29 ± 2  -34 ± 2
C=C=CNCC(N=S)SC=O >> C=C=CN1CC(SC=O)NS1  36 ± 2  -20 ± 2
N#CC12OC=C1N=CC2=O >> N#CC1=C(C=O)N=CC1=O  20 ± 2  -47 ± 1
N#CC12OC=C1N=CC2=O >> C#C/N=C\C(=O)C(=O)C#N  66 ± 1  -2 ± 1
N#CC12OC=C1N=CC2=O >> N#CC1=C(C=O)N=C=C1O  87 ± 1  13 ± 2
[SiH3][C@H](Cl)O[C@@H]1CS1 >> Cl[SiH2]COC1CS1  39 ± 1  -35 ± 1
[SiH3][C@H](Cl)O[C@@H]1CS1 >> [SiH3]SC[CH-]/[O+]=C/Cl  54 ± 1  36 ± 2
[SiH3][C@H](Cl)O[C@@H]1CS1 >> Cl.[SiH2]=COC1CS1  57 ± 1  37 ± 1
[SiH3][C@H](Cl)O[C@@H]1CS1 >> ClC[SiH2]OC1CS1  59 ± 1  -38 ± 1
[SiH3][C@H](Cl)O[C@@H]1CS1 >> C=C(S)OC([SiH3])Cl  61 ± 2  3 ± 1